Computed reactions and their energies (gas phase, no zero-point energy; relative to separate molecules; closed-shell steps only; machine-learned potential, ±4 kJ/mol)

reaction, reaction energy (kJ/mol)
CCC1(N)NO1.Fc1cc[nH]c1>>CC[C@]1(N)N[C@@H]2C=C(F)[C@@H](N2)O1,-155
CCC1(N)NO1.Fc1cc[nH]c1>>CC[C@]1(N)ON1[C@H]1CC(F)=CN1,6
CCC1(N)NO1.Fc1cc[nH]c1>>CC[C@]1(N[C@H]2CNC=C2F)NO1,31
CCC1(N)NO1.Fc1cc[nH]c1>>CC[C@]1(N[C@@H]2NC=C[C@H]2F)NO1,-13
C=CSC1NO1.FC1CN1S>>F[C@H]1CN1SCCS[C@H]1NO1,-100
N#COP1CS1.SCC1CS1>>[C](NSCC1CS1)OP1CS1,56